Computed reactions and their energies (electronic energies, gas phase; products apart; closed-shell steps only; machine-learned potential, ±0.03 eV)

Start: NC(=O)[C@@H]1C=C[C@@H](C(F)(F)F)C=C1

| product | reaction energy (eV) | kind |
|---|---|---|
| N=C(O)[C@@H]1C=C[C@@H](C(F)(F)F)C=C1 | +0.54 | [1,3] hydrogen shift |
| FC(F)(F)C1C=CC=CC1.N=C=O | +0.65 | loss of isocyanic acid |
| NC(=O)C1=C[C@H]2[C@@H](C1)[C@@H]2C(F)(F)F | +0.34 |  |
| NC(=O)[C@H]1[C@@H]2C=C(C(F)(F)F)C[C@@H]21 | +0.33 |  |
| FC(F)(F)C1C=CCC=C1.N=C=O | +0.68 | loss of isocyanic acid |
| N=C1O[C@H]2C[C@@H]1C=C[C@@H]2C(F)(F)F | +0.30 |  |
| O=C1N[C@H]2C[C@@H]1C=C[C@@H]2C(F)(F)F | -0.35 |  |

Start: N[C@@H]1C=C[C@@H](S)C=C1

| product | reaction energy (eV) | kind |
|---|---|---|
| N.Sc1ccccc1 | -0.87 | loss of ammonia |
| NC1=C[C@H]2[C@@H](S)[C@H]2C1 | +0.30 |  |
| N[C@H]1C=C[C@@H]2S[C@@H]2C1 | -0.10 |  |
| N[C@H]1[C@@H]2C=C(S)C[C@H]12 | +0.39 |  |
| C=CC(S)/C=C\C=N | +0.83 |  |
| S[C@H]1C=C[C@@H]2N[C@@H]2C1 | +0.52 |  |

Start: N#C[C@@H]1C=C[C@@H](CF)C=C1

| product | reaction energy (eV) | kind |
|---|---|---|
| C#N.FCc1ccccc1 | -0.32 | loss of hydrogen cyanide |
| C=C1C=CC(C#N)C=C1.F | +0.14 | loss of hydrogen fluoride |
| FC[C@@H]1C=C[C@@]2(C=C1)C=N2 | +1.57 |  |
| C#N.FCC1C=C=CC=C1 | +3.01 | loss of hydrogen cyanide |

Start: C[C@@H]1C=C[C@@H](c2ccc(N)cc2)C=C1

| product | reaction energy (eV) | kind |
|---|---|---|
| CC1=C[C@H]2[C@@H](C1)[C@@H]2c1ccc(N)cc1 | +0.33 |  |